Calculated reactions, lowest barriers found (gas phase, no zero-point energy; reactants and products apart; closed-shell steps only; from a machine-learned potential)

{"reactant": "O=C(O)C1CCCO1", "reactions_kj_mol": [{"product": "O=CCCC=C(O)O", "barrier": 317, "reaction_energy": 94, "error": 2}, {"product": "OC(O)=C1CCCO1", "barrier": 327, "reaction_energy": 105, "error": 1, "type": "[1,3] hydrogen shift"}, {"product": "C1CCOC1.O=C=O", "barrier": 340, "reaction_energy": -13, "error": 1, "type": "loss of carbon dioxide"}, {"product": "O.O=C=C1CCCO1", "barrier": 351, "reaction_energy": 202, "error": 1, "type": "loss of water"}, {"product": "C=CCC(O)C(=O)O", "barrier": 353, "reaction_energy": 31, "error": 1}, {"product": "OC1CCCO1.[C-]#[O+]", "barrier": 375, "reaction_energy": 69, "error": 2, "type": "loss of carbon monoxide"}, {"product": "OC1(O)[C@H]2CC[C@@H]1O2", "barrier": 516, "reaction_energy": 143, "error": 1}]}

{"reactant": "CCP(S)CS.C[Si@@H]1[C@H]2C[C@H]21", "reactions_kj_mol": [{"product": "CCP(S)CS[SiH](C)C1CC1", "barrier": 86, "reaction_energy": -245, "error": 3}, {"product": "CCP(S)C[C@H]1C[C@H]1[Si@H](C)S", "barrier": 280, "reaction_energy": -259, "error": 4}]}

{"reactant": "C=NN1CCC(OC)O1", "reactions_kj_mol": [{"product": "C#[N+][N-]CCC(O)OC", "barrier": 166, "reaction_energy": 11, "error": 3}, {"product": "COC/N=N/CCC=O", "barrier": 228, "reaction_energy": -82, "error": 3}, {"product": "C=[N+]=NCCC([O-])OC", "barrier": 233, "reaction_energy": 189, "error": 9, "type": "ring opening"}, {"product": "C=CC(OC)O/N=N\\C", "barrier": 273, "reaction_energy": 21, "error": 3}, {"product": "C=CC(OC)O/N=N/C", "barrier": 321, "reaction_energy": 22, "error": 9}]}

{"reactant": "CSN1S2=NC12C.FC#CC1NS1", "reactions_kj_mol": [{"product": "CSN1SN2C(F)=C=CNSC12C", "barrier": 55, "reaction_energy": -136, "error": 4}]}

{"reactant": "C[C@]12OC[C@H](CC1=N)NO2", "reactions_kj_mol": [{"product": "C=C(N)C1(C)OCC=NO1", "barrier": 214, "reaction_energy": 19, "error": 3}, {"product": "C=C1OCC(NO)CC1=N", "barrier": 269, "reaction_energy": 49, "error": 3}, {"product": "C[C@H]1CO[C@@](C)(C#N)ON1", "barrier": 410, "reaction_energy": -13, "error": 3}]}

{"reactant": "C=CC1CN1O.CC(S)(Cl)CO", "reactions_kj_mol": [{"product": "C[C@H](S[C@](C)(Cl)CO)[C@@H]1CN1O", "barrier": 189, "reaction_energy": -91, "error": 4, "type": "addition"}, {"product": "C[C@](Cl)(CO)SCC[C@H]1CN1O", "barrier": 193, "reaction_energy": -102, "error": 4, "type": "addition"}, {"product": "C[C@](S)(Cl)COCC[C@H]1CN1O", "barrier": 234, "reaction_energy": -63, "error": 4, "type": "addition"}]}